Calculated reactions, lowest barriers found (gas phase, no zero-point energy; reactants and products apart; closed-shell steps only)

product, reaction energy, barrier (kJ/mol)

Reactions of N[C@@H]1CS[C@@H]1O.OCONCF
C[C@@H](N)[C@@H](O)S.OCO/N=C\F	-15 ± 4	279 ± 4


Reactions of CC/C(N)=C\OC(=O)CCN
C=C(N)CC.C=CN.O=C=O	20 ± 3	340 ± 9
C=N.CC/C(N)=C\OC(C)=O	95 ± 3	345 ± 9


Reactions of CC1(F)NC=C(N=O)O1
CC(=O)F.N=CC#[N+][O-]	48 ± 3	137 ± 3
C/C(F)=[NH+]\C=C(/[O-])N=O	119 ± 9	147 ± 3
Cc1ncc(N=O)o1.F	-1 ± 3	149 ± 3
CC1(F)N=C/C(=N/O)O1	-88 ± 3	315 ± 3


Reactions of COC(=S)C(C)OC
COC(C)C(=O)SC	-62 ± 2	210 ± 2
C/C=C(\S)OC.C=O	108 ± 2	236 ± 2
CO/C(C)=C(/S)OC	72 ± 2	276 ± 2
C/C=C(/OC)SOC	104 ± 2	306 ± 2
C=O.COC(C)C=S	116 ± 2	339 ± 2
CO[C@@H]1C[C@@]1(S)OC	113 ± 2	346 ± 2


Reactions of CCCN=C=NC(C)=S
CCC/N=C1/N=C(C)S1	5 ± 3	34 ± 3
CCC1N=C1/N=C(/C)S	95 ± 3	193 ± 3
C=CC.CC(=S)NC#N	49 ± 3	205 ± 3
CCCS/C(C)=N\C#N	-38 ± 3	242 ± 3
C=C(S)N=C=NCCC	42 ± 3	252 ± 3
CC(=S)NC1=NCCC1	-97 ± 3	301 ± 3


Reactions of CNC(N)SN.CPOC(=O)Cl
CPO[C@@](O)(Cl)N(C)[C@@H](N)SN	-5 ± 4	139 ± 4
CPO[C@@](O)(Cl)N(C)[C@H](N)SN	-5 ± 4	145 ± 4
CN[C@@H](N[C@@](O)(Cl)OPC)SN	-2 ± 4	169 ± 4